Isomers by computed energy, kJ/mol (gas phase, no zero-point energy; best shapes found; machine-learned potential, ±2 kJ/mol)

NSN(O)CC(N)=O < NC1(O)CN(O)SN1 < N=C(O)CN(O)SN < NSN1CC(N)(O)O1
0, 50, 52, 94

---

CB[C@]1(C)N(C)[C@@]1(C)CO < C/[BH-]=C(C)\[N+](C)=C(/C)CO < C[BH-]1CC2(CO)[NH+](C)C12C
0, 38, 73